c1coc(C2CO2)c1 with 15 partners: lowest computed barriers found (gas phase, no zero-point energy; relative to separate molecules; closed-shell steps only)

- phosphaethene → C1=C[C@@]2([C@H]3CO3)O[C@@H]1CP2 (barrier 35 ± 3 kJ/mol, reaction energy -84 ± 3 kJ/mol)
- cyclopentadiene → C1=C[C@@H]2[C@@H]3C=C[C@@]([C@@H]4CO4)(O3)[C@@H]2C1 (barrier 89 ± 2 kJ/mol, reaction energy -44 ± 2 kJ/mol)
- hydroxyborane → [BH2-]1OCC(c2ccco2)[OH+]1 (barrier 92 ± 3 kJ/mol, reaction energy -87 ± 3 kJ/mol)
- 1,3-butadiene → C=C[C@@H]1C[C@@H]2C=C[C@@]1([C@@H]1CO1)O2 (barrier 99 ± 2 kJ/mol, reaction energy -40 ± 2 kJ/mol)
- N,N-dimethylvinylamine → CN(C)[C@@H]1C[C@]2([C@H]3CO3)C=C[C@H]1O2 (barrier 122 ± 4 kJ/mol, reaction energy -36 ± 4 kJ/mol)
- methyl vinyl ether → CO[C@@H]1C[C@H]2C=C[C@]1([C@@H]1CO1)O2 (barrier 124 ± 2 kJ/mol, reaction energy -37 ± 2 kJ/mol)
- 1-methoxybutadiene → CO[C@@H]1C=CC[C@@H]2C=CO[C@@]21[C@@H]1CO1 (barrier 138 ± 2 kJ/mol, reaction energy -80 ± 2 kJ/mol)
- methanethiol → CS[C@@]1([C@H]2CO2)C=CCO1 (barrier 152 ± 3 kJ/mol, reaction energy -12 ± 3 kJ/mol)
- dimethylamine → CN(C)C(CO)c1ccco1 (barrier 157 ± 3 kJ/mol, reaction energy -138 ± 3 kJ/mol)
- silane → [SiH3][C@@]1([C@@H]2CO2)C=CCO1 (barrier 162 ± 3 kJ/mol, reaction energy -24 ± 3 kJ/mol)
- water → OCC(O)c1ccco1 (barrier 165 ± 2 kJ/mol, reaction energy -105 ± 2 kJ/mol)
- trimethylamine → C[N+](C)(C)C(C[O-])c1ccco1 (barrier 176 ± 9 kJ/mol, reaction energy +34 ± 4 kJ/mol)
- aniline → NC1=C[C@@H]2C=C[C@H]1[C@@H]1C=CO[C@]21[C@H]1CO1 (barrier 177 ± 5 kJ/mol, reaction energy +59 ± 4 kJ/mol)
- methylamine → CNCC(O)c1ccco1 (barrier 209 ± 3 kJ/mol, reaction energy -140 ± 3 kJ/mol)
- hydroxylamine → ONCC(O)c1ccco1 (barrier 214 ± 3 kJ/mol, reaction energy -146 ± 3 kJ/mol)